Lowest calculated barriers found (electronic energies, gas phase; products apart)

reaction, barrier, reaction energy (eV)
BC(F)C(O)=C(Cl)Cl -> BO.FC=C=C(Cl)Cl | 1.92 ± 0.03 | +0.14 ± 0.02
BC(F)C(O)=C(Cl)Cl -> BC(F)C(=O)C(Cl)Cl | 2.79 ± 0.02 | -0.29 ± 0.03
OCC1=CPC(OF)CC1 -> OCC1=CPOC(F)CC1 | 0.87 ± 0.03 | -3.66 ± 0.03
OCC1=CPC(OF)CC1 -> O=CCC/C(=C\PF)CO | 1.36 ± 0.09 | -3.58 ± 0.03
OCC1=CPC(OF)CC1 -> F.O=C1CCC(CO)=CP1 | 1.76 ± 0.09 | -3.20 ± 0.03